Isomers, calculated energies in kcal/mol (gas phase, no zero-point energy; best shapes found; machine-learned potential, ±0.6 kcal/mol)

| isomer | energy |
|---|---|
| NC1=NCC(C=O)C1 | 0.0 |
| NC1=NCCC1C=O | 0.9 |
| NC1=NCOC=CC1 | 17.1 |
| C=NC(=N)C/C=C/O | 33.2 |
| C=N[C@@]1(N)C[C@H]1C=O | 39.7 |

---

| isomer | energy |
|---|---|
| C[C@@H]1[C@@H](S)O/C(=N/Cl)[C@@H]1F | 0.0 |
| CCC1(F)SCO/C1=N/Cl | 4.8 |
| CCC(F)/C(=N\Cl)OC=S | 13.0 |
| CC/C(F)=C1\OCSN1Cl | 27.3 |